Computed reactions and their energies (gas phase, no zero-point energy; reactants and products apart; closed-shell steps only; ±3 kJ/mol)

product, reaction energy (kJ/mol)

N#CC1CO1.O=COO
O=CO.[O-][N+]#CC1CO1	-46
N=C(OOC=O)C1CO1	-43
OOC(O)N=C=C1CO1	164

---

CS[C@@H]1O[C@H]1C(C)C
CSC(C=O)C(C)C	-85
CSC(O)C=C(C)C	-48
C=C(C)C.CSC=O	-20

---

O=C(O)CC1CO1.[SiH4]
O[C@@H](C[C@@H]1CO1)O[SiH3]	-113
O=C(CC1CO1)O[SiH3].[H][H]	-63
C=CCC(=O)O.O[SiH3]	-206
CC(CC(=O)O)O[SiH3]	-281
O=C(O)CCCO[SiH3]	-269

---

NC1CO1.Nc1ccccc1
N=C1C=CC=C[C@@H]1[C@@H](N)CO	-25
NC(O)CNc1ccccc1	-134
NC1=C[C@@H](N[C@@H]2CO2)CC=C1	80
NC1=C[C@@H]([C@]2(N)CO2)C=CC1	27
NC1=CCC=C[C@@H]1[C@]1(N)CO1	25
N[C@@H]1O[C@H]1[C@H]1C=C[C@H](N)C=C1	54
N[C@@]1([C@H]2C=C[C@H](N)C=C2)CO1	54
NC1(C2(N)CO2)C=CCC=C1	48
N[C@@H]1C=CC=C[C@H]1N[C@H]1CO1	90

---

C=P.Clc1ccc(C2CO2)cc1
ClC1=C[C@@H]2CP[C@H]1C=C2[C@@H]1CO1	-32
CPC1C=C(Cl)C=C/C1=C1/CO1	32
C=P[C@@H]1CC([C@@H]2CO2)=CC=C1Cl	15
C=P[C@@H]1C=C(Cl)C=C[C@H]1[C@@H]1CO1	34

---

NC(=O)[C@@H]1O[C@H]1c1ccc(C(F)(F)F)cc1
N=C(O)[C@@H]1O[C@H]1c1ccc(C(F)(F)F)cc1	52
NC(=O)CC(=O)c1ccc(C(F)(F)F)cc1	-105

---

COC(=O)[C@@H]1O[C@@H]1Cc1ccccc1
COC(=O)C(=O)CCc1ccccc1	-84

---

N#CC1CO1.O=P(O)(O)O
N=C(OP(=O)(O)O)C1CO1	-53
N=C1OCC1OP(=O)(O)O	-78
OP(O)(O)(O)N=C=C1CO1	208